Easiest reactions found, calculated (gas phase, no zero-point energy; reactants and products apart; closed-shell steps only; machine-learned potential, ±0.6 kcal/mol)

From N=C1NC1(C=O)CON
* N=C=N/C(=C\O)CON, barrier 27 kcal/mol; ΔE = -20 kcal/mol
* N=c1[nH]c(CON)co1, barrier 31 kcal/mol; ΔE = -33 kcal/mol
* N=C1N[C@@]12CON[C@@H]2O, barrier 34 kcal/mol; ΔE = -5 kcal/mol
From C=C(CC(C)NC)C(=O)C=S
* C=C(C)C(=O)C=S.C=CNC, barrier 56 kcal/mol; ΔE = 19 kcal/mol
* C=C(/C=C/C)C(=O)C=S.CN, barrier 61 kcal/mol; ΔE = 17 kcal/mol
* C=C(C=O)CC(C)N(C)C=S, barrier 88 kcal/mol; ΔE = -17 kcal/mol
From CC(O)(CO)C[SiH3]
* C=C(C)CO.O[SiH3], barrier 40 kcal/mol; ΔE = -4 kcal/mol
* CC(C)(O)CO[SiH3], barrier 62 kcal/mol; ΔE = -24 kcal/mol
* CC(C)(O)C[SiH2]O, barrier 77 kcal/mol; ΔE = -44 kcal/mol
* CC(=O)CO.C[SiH3], barrier 85 kcal/mol; ΔE = 8 kcal/mol
* C=O.CC(O)C[SiH3], barrier 96 kcal/mol; ΔE = 23 kcal/mol
From NC(C=O)CO.NC1OC=C1O
* NC1=C(O)[C@@H]([C@H](O)[C@@H](N)CO)O1, barrier 32 kcal/mol; ΔE = -19 kcal/mol